Calculated barriers (gas phase, no zero-point energy; relative to separate molecules; closed-shell steps only)

{"reactant": "CCC[C@]1(C)N=CC[C@@]1(C)S", "reactions_kcal_mol": [{"product": "C=C1CC=NC1(C)CCC.S", "barrier": 62.3, "error": 0.9, "type": "loss of hydrogen sulfide"}, {"product": "CCCC(C)/N=C\\CC(C)=S", "barrier": 70.6, "error": 0.8}, {"product": "C/C=N\\C(C)(CCC)C(C)=S", "barrier": 76.5, "error": 0.8}]}

{"reactant": "C/N=C1\\CP(O)C(F)C1=N", "reactions_kcal_mol": [{"product": "C/N=C1\\CP([O-])C(F)C1=[NH2+]", "barrier": 27.9, "error": 0.7, "type": "[1,5] hydrogen shift"}, {"product": "C/N=C1\\C=PC(F)C1=N.O", "barrier": 59.7, "error": 0.7, "type": "loss of water"}, {"product": "C/N=C1\\CP=C(F)C1=N.O", "barrier": 62.8, "error": 0.7, "type": "loss of water"}, {"product": "C=NC1=C(N)C(F)P(O)C1", "barrier": 76.3, "error": 2.1, "type": "[1,5] hydrogen shift"}, {"product": "C/N=C(\\C)C(=N)/C(F)=P/O", "barrier": 86.6, "error": 0.7}]}

{"reactant": "C#[N+][O-].COC(=O)C=N", "reactions_kcal_mol": [{"product": "COC(=O)C1NC=NO1", "barrier": 8.2, "error": 0.6, "type": "[3+2] cycloaddition"}, {"product": "COC1(C=N)OC=NO1", "barrier": 21.5, "error": 0.7, "type": "[3+2] cycloaddition"}, {"product": "CO/C=N\\OC(=O)C=N", "barrier": 39.2, "error": 0.7}, {"product": "CO/C(O)=C/NC#[N+][O-]", "barrier": 50.3, "error": 0.8, "type": "addition"}, {"product": "COC(=O)C=N.[C-]#[N+]O", "barrier": 54.2, "error": 0.6, "type": "hydrogen shift, carried by another molecule"}]}

{"reactant": "N=CC(F)(F)F.c1cc[nH]c1", "reactions_kcal_mol": [{"product": "FC(F)(F)[C@H]1N[C@@H]2C=C[C@H]1N2", "barrier": 24.7, "error": 0.8, "type": "[4+2] cycloaddition"}, {"product": "N[C@H]([C@H]1C=CN=C1)C(F)(F)F", "barrier": 31.7, "error": 0.8, "type": "addition"}, {"product": "FC(F)(F)CNC1C=CN=C1", "barrier": 59.5, "error": 0.8, "type": "addition"}]}